Computed reactions, easiest found (gas phase, no zero-point energy; products apart; closed-shell steps only)

reaction, barrier, reaction energy (kJ/mol)
CC1(CS)NCO1>>C=O.CC(=N)CS  164 ± 2  +24 ± 2
CC1(CS)NCO1>>C=N.CC(=O)CS  181 ± 2  +9 ± 2
CN1CCOCC12CO2>>CN1CCOCC(=O)C1  249 ± 3  -72 ± 3
CN1CCOCC12CO2>>CN1CCOCCC1=O  258 ± 9  -158 ± 3
CN1CCOCC12CO2>>CN1CCOC/C1=C/O  287 ± 3  -45 ± 3
CN1CCOCC12CO2>>C[NH+]1CCOCC12[CH-]O2  308 ± 3  +270 ± 3
CN1CCOCC12CO2>>C[NH+]1C[CH-]OCC12CO2  325 ± 3  +307 ± 3
CN1CCOCC12CO2>>C=CN(C)C1(CO)CO1  348 ± 3  +28 ± 3
CC(O)OCSC(=S)OF>>CC=O.OCSC(=S)OF  233 ± 3  +76 ± 3
C[C@]12[BH2-][NH2+][C@@]1(N)C(=S)O2>>CC1[BH-]2[NH2+]C1(N)C(=S)O2  98 ± 3  -185 ± 3
C[C@]12[BH2-][NH2+][C@@]1(N)C(=S)O2>>CC1=C(N)[NH2+][BH2-]1.O=C=S  101 ± 3  -40 ± 3
C[C@]12[BH2-][NH2+][C@@]1(N)C(=S)O2>>CC1(OC=S)[BH2-][NH+]=C1N  304 ± 3  -23 ± 3
CCO/C(S)=C(/C)CNN>>CC(=C=S)CNN.CCO  151 ± 3  +73 ± 3
CCO/C(S)=C(/C)CNN>>C=C(C)C(S)OCC.N=N  202 ± 3  +72 ± 3
CCO/C(S)=C(/C)CNN>>CCO[C@H](S)[C@]1(C)CNN1  312 ± 3  +25 ± 3
CCO/C(S)=C(/C)CNN>>C/C=C(\S)OCC.C=NN  419 ± 3  +59 ± 3
C=NC1(Br)CCC1>>Br.C=NC1=CCC1  145 ± 2  +100 ± 2
C=NC1(Br)CCC1>>Br/C=N\C1CCC1  219 ± 2  -5 ± 2
C=NC1(Br)CCC1>>C=NC1(CBr)CC1  223 ± 2  +21 ± 2
C=NC1(Br)CCC1>>BrC1=NCCCC1  260 ± 9  -107 ± 2